Computed reactions and barriers (electronic energies, gas phase; products apart; from a machine-learned potential, ±0.03 eV)

C[CH:2](C=[CH2:1])[N:3]=C=[C:4]=NC(=O)F>>C/[CH:2]=C/[CH2:1]/[C:4](C#[N:3])=N/C(=O)F
broken C2-N3; formed C1-C4
ΔE -2.18 eV   activation energy 0.42 eV

C=C[CH:1]([CH3:2])[N:3]=C=[C:4]=NC(=O)F>>C=C[CH:1]=[CH2:2].O=C(F)/N=[CH:4]/C#[N:3]
broken C1-N3, C2-H5; formed C4-H5
ΔE -0.88 eV   activation energy 1.28 eV

C=[CH:1][CH:2](C)[N:3]=C=[C:4]=NC(=O)F>>C=[C:1]=[CH:2]C.O=C(F)/N=[CH:4]\C#[N:3]
broken C1-H5, C2-N3; formed C4-H5
ΔE -0.34 eV   activation energy 1.63 eV